Calculated start, saddle point and product (electronic energies, gas phase; ±0.9 kcal/mol)

O=C1C=C(Oc2ccccc2)C(=O)N1.[Cl-] → Clc1ccccc1.O=C1C=C([O-])C(=O)N1 (substitution at carbon)

Reactant (Å):
O 3.181 2.146 0.013
C 2.831 1.087 0.477
N 3.572 0.244 1.268
C 2.812 -0.865 1.681
O 3.221 -1.698 2.449
C 1.489 -0.758 1.019
C 1.497 0.399 0.329
O 0.626 1.081 -0.417
C -0.687 0.661 -0.593
C -1.059 -0.666 -0.705
C -2.405 -0.957 -0.918
C -3.346 0.057 -1.043
C -2.943 1.387 -0.944
C -1.610 1.696 -0.715
H 4.486 0.456 1.624
H 0.761 -1.561 1.087
H -0.376 -1.503 -0.611
H -2.683 -2.001 -0.968
H -4.387 -0.182 -1.210
H -3.667 2.186 -1.036
H -1.268 2.717 -0.629
Cl -0.240 -3.678 0.291

Transition state (Å), 36.9 kcal/mol above it:
O 2.832 2.168 0.095
C 2.680 1.014 0.412
N 3.673 0.073 0.571
C 3.141 -1.181 0.925
O 3.835 -2.161 1.108
C 1.698 -1.022 1.014
C 1.380 0.274 0.721
O 0.289 0.951 0.642
C -1.188 0.183 0.483
C -1.171 -0.863 -0.474
C -2.007 -0.818 -1.579
C -2.909 0.223 -1.785
C -2.951 1.238 -0.826
C -2.125 1.232 0.280
H 4.649 0.240 0.417
H 1.043 -1.817 1.317
H -0.509 -1.704 -0.335
H -1.954 -1.634 -2.290
H -3.559 0.239 -2.648
H -3.647 2.060 -0.940
H -2.170 2.024 1.013
Cl -1.224 -0.473 2.328

Product (Å), at -0.1 kcal/mol:
O 1.653 2.062 -4.103
C 1.929 1.238 -3.255
N 2.930 0.305 -3.322
C 3.036 -0.439 -2.112
O 3.921 -1.273 -1.970
C 1.984 -0.005 -1.253
C 1.248 1.014 -1.872
O 0.267 1.686 -1.527
C -2.447 -1.012 3.009
C -1.527 -1.662 2.197
C -0.946 -0.956 1.148
C -1.273 0.377 0.915
C -2.193 1.004 1.749
C -2.785 0.318 2.807
H 3.632 0.272 -4.039
H 1.829 -0.407 -0.266
H -1.278 -2.695 2.386
H -0.229 -1.445 0.504
H -0.803 0.912 0.093
H -2.452 2.040 1.580
H -3.496 0.799 3.461
Cl -3.191 -1.886 4.322

Changing bonds at start, saddle and product (Å; atoms numbered as listed): O8–C9 1.39, 1.67, 5.93; C9–Cl22 4.45, 1.96, 1.74


COC(=O)CN=C=N.[CH2-]C#N → CC#N.CO/C([O-])=C/N=C=N (hydrogen transfer between molecules)

Reactant (Å):
C -0.803 0.185 0.683
N -2.137 -0.354 0.591
C -2.579 -1.227 -0.119
N -3.166 -2.163 -0.679
C 0.254 -0.875 0.696
O 0.124 -2.018 0.332
O 1.419 -0.366 1.133
C 2.520 -1.263 1.045
H -0.593 0.828 -0.206
H -0.716 0.814 1.562
H -3.517 -1.933 -1.600
H 2.668 -1.584 0.017
H 3.381 -0.704 1.397
H 2.352 -2.140 1.667
C 0.006 2.170 -1.804
C 0.285 3.002 -0.714
N 0.479 3.612 0.274
H 0.877 1.800 -2.335
H -0.800 2.508 -2.448

Transition state (Å), 2.9 kcal/mol above it:
C -0.819 0.149 0.657
N -2.150 -0.294 0.393
C -2.619 -1.255 -0.164
N -3.275 -2.233 -0.575
C 0.208 -0.875 0.544
O 0.133 -1.924 -0.064
O 1.375 -0.452 1.107
C 2.483 -1.298 0.843
H -0.469 1.031 -0.252
H -0.764 0.724 1.574
H -3.427 -2.221 -1.576
H 2.649 -1.398 -0.229
H 3.338 -0.820 1.313
H 2.325 -2.291 1.261
C -0.002 2.104 -1.279
C 0.379 3.233 -0.505
N 0.664 4.108 0.216
H 0.845 1.673 -1.812
H -0.820 2.332 -1.960

Product (Å), at -18.9 kcal/mol:
C -0.890 -0.148 1.561
N -2.070 -0.380 0.856
C -2.404 -0.952 -0.151
N -2.939 -1.621 -1.069
C 0.319 -0.626 1.085
O 0.543 -1.230 0.021
O 1.386 -0.336 1.946
C 2.640 -0.735 1.441
H -0.675 1.570 -0.510
H -0.976 0.388 2.490
H -2.937 -1.132 -1.958
H 2.890 -0.210 0.518
H 3.367 -0.483 2.212
H 2.671 -1.804 1.236
C -0.497 1.250 -1.535
C 0.222 2.276 -2.279
N 0.782 3.093 -2.876
H 0.073 0.321 -1.475
H -1.452 1.055 -2.017

Changing bonds at start, saddle and product (Å; atoms numbered as listed): C1–H9 1.12, 1.31, 2.70; H9–C15 2.17, 1.56, 1.09